Calculated reactions, lowest barriers found (gas phase, no zero-point energy; machine-learned potential)

Start: CC(=O)Cc1ccnc(O)c1

| product | barrier (kJ/mol) | reaction energy (kJ/mol) |
|---|---|---|
| CC(=O)Cc1cc[nH]c(=O)c1 | 161 ± 3 | 0 ± 3 |
| C/C(O)=C\c1ccnc(O)c1 | 265 ± 3 | +35 ± 3 |
| CC(=O)CC1=CC=NC(=O)C1 | 311 ± 3 | +97 ± 3 |
| C[C@@H]1C=C2C=C(O)N=C[C@H]2O1 | 388 ± 9 | +166 ± 3 |